Calculated reactions, lowest barriers found (gas phase, electronic energies; products apart)

Start: NCC1C=C(C(F)(F)F)C1
- C=C(/C=C/CN)C(F)(F)F: Ea = 35 ± 1 kcal/mol, energy change -9 ± 1 kcal/mol
- C=C(/C=C\CN)C(F)(F)F: Ea = 40 ± 1 kcal/mol, energy change -5 ± 1 kcal/mol
- C=N.FC(F)(F)C1C=CC1: Ea = 53 ± 1 kcal/mol, energy change 21 ± 1 kcal/mol
- FC(F)(F)[C@@H]1C[C@H]2CN[C@H]21: Ea = 64 ± 1 kcal/mol, energy change 4 ± 1 kcal/mol
- F.NCC1=CC(=C(F)F)C1: Ea = 82 ± 1 kcal/mol, energy change 29 ± 1 kcal/mol


Start: OCC1=CCC1
- C=CC(=C)CO: Ea = 35 ± 1 kcal/mol, energy change -10 ± 1 kcal/mol
- C=C1C=CC1.O: Ea = 84 ± 1 kcal/mol, energy change 11 ± 1 kcal/mol
- C1=CCC1.C=O: Ea = 93 ± 1 kcal/mol, energy change 21 ± 1 kcal/mol


Start: O=CC1=CC(Br)C1
- C=C(C=O)/C=C/Br: Ea = 32 ± 1 kcal/mol, energy change -8 ± 1 kcal/mol
- O=CC1(Br)C=CC1: Ea = 50 ± 2 kcal/mol, energy change 3 ± 1 kcal/mol
- Br.O=CC1=CC=C1: Ea = 64 ± 2 kcal/mol, energy change 53 ± 1 kcal/mol
- Br[C@@H]1CC2=CO[C@H]21: Ea = 64 ± 1 kcal/mol, energy change 47 ± 1 kcal/mol


Start: COCC1=CC(OC)C1
- C=C(/C=C/OC)COC: Ea = 28 ± 1 kcal/mol, energy change -12 ± 1 kcal/mol
- C=C1CC(OC)C1.C=O: Ea = 49 ± 1 kcal/mol, energy change 6 ± 1 kcal/mol
- C=O.COCC1C=CC1: Ea = 52 ± 1 kcal/mol, energy change 13 ± 1 kcal/mol


Start: C=CC1C=C(C(C)C)C1
- C=C/C=C/C(=C)C(C)C: Ea = 30 ± 1 kcal/mol, energy change -13 ± 1 kcal/mol
- C=C/C=C\C(=C)C(C)C: Ea = 38 ± 1 kcal/mol, energy change -9 ± 1 kcal/mol
- C#C.CC(C)C1C=CC1: Ea = 77 ± 1 kcal/mol, energy change 42 ± 1 kcal/mol
- C#CC(C)C.C=CC=C: Ea = 82 ± 2 kcal/mol, energy change 29 ± 1 kcal/mol


Start: CC(=O)OC1C=C(C(C)C)C1
- C=C(/C=C/OC(C)=O)C(C)C: Ea = 33 ± 1 kcal/mol, energy change -5 ± 1 kcal/mol
- CC(=O)O.CC(C)C1=CC=C1: Ea = 66 ± 1 kcal/mol, energy change 52 ± 1 kcal/mol
- C=C=O.CC(C)C1=CC(O)C1: Ea = 77 ± 1 kcal/mol, energy change 40 ± 1 kcal/mol


Start: C=C(C)C1=CC(c2cccs2)C1
- C=C(C)C(=C)/C=C/c1cccs1: Ea = 30 ± 1 kcal/mol, energy change -7 ± 1 kcal/mol


Start: C#CC1=CC(CC(C)=O)C1
- C#CC(=C)/C=C/CC(C)=O: Ea = 35 ± 1 kcal/mol, energy change -8 ± 1 kcal/mol
- C#CC(=C)/C=C\CC(C)=O: Ea = 40 ± 1 kcal/mol, energy change -6 ± 1 kcal/mol
- C#C[C@]12C[C@H](CC(=C)O1)C2: Ea = 57 ± 1 kcal/mol, energy change 6 ± 1 kcal/mol
- CC(=O)CC1C=C=C=CC1: Ea = 88 ± 1 kcal/mol, energy change 26 ± 1 kcal/mol